Computed reactions, easiest found (electronic energies, gas phase; reactants and products apart; closed-shell steps only; from a machine-learned potential)

{"reactant": "C#CBr.CO", "reactions_kcal_mol": [{"product": "C=C(Br)OC", "reaction_energy": -40.3, "barrier": 40.8, "error": 0.4, "type": "addition"}, {"product": "C/C=C(\\O)Br", "reaction_energy": -52.4, "barrier": 68.0, "error": 0.3}]}
{"reactant": "C#CCOC.CO", "reactions_kcal_mol": [{"product": "C=C(COC)OC", "reaction_energy": -35.9, "barrier": 47.5, "error": 0.3, "type": "addition"}, {"product": "CO/C=C/COC", "reaction_energy": -34.2, "barrier": 48.6, "error": 0.3, "type": "addition"}, {"product": "C=C(CO)COC", "reaction_energy": -41.4, "barrier": 76.0, "error": 2.0, "type": "addition"}]}
{"reactant": "C#CCC.CN=[N+]=[N-]", "reactions_kcal_mol": [{"product": "CCc1cn(C)nn1", "reaction_energy": -69.3, "barrier": 19.6, "error": 0.6, "type": "[3+2] cycloaddition"}, {"product": "CCc1cnnn1C", "reaction_energy": -69.7, "barrier": 19.8, "error": 0.6, "type": "[3+2] cycloaddition"}]}
{"reactant": "C#Cc1ccc(N)cc1.CN=[N+]=[N-]", "reactions_kcal_mol": [{"product": "C#CC1=CC=C(N)[C@@H]2[C@H]1N=NN2C", "reaction_energy": 4.3, "barrier": 32.1, "error": 0.9, "type": "[3+2] cycloaddition"}]}
{"reactant": "C#CN.COO", "reactions_kcal_mol": [{"product": "C=C=N.COO", "reaction_energy": -14.1, "barrier": 36.1, "error": 0.5}]}
{"reactant": "C#CC(C)(C)C.COO", "reactions_kcal_mol": [{"product": "C=C(OOC)C(C)(C)C", "reaction_energy": -34.1, "barrier": 46.7, "error": 0.4, "type": "addition"}]}
{"reactant": "C#CCCl.C=COC", "reactions_kcal_mol": [{"product": "COCCC=C=CCl", "reaction_energy": -22.4, "barrier": 31.8, "error": 0.6, "type": "addition"}, {"product": "COC(C)C=C=CCl", "reaction_energy": -25.2, "barrier": 35.5, "error": 0.6, "type": "addition"}, {"product": "C=C=CCC(Cl)OC", "reaction_energy": -30.4, "barrier": 36.9, "error": 0.6}, {"product": "C=C=CC(CCl)OC", "reaction_energy": -26.1, "barrier": 51.9, "error": 2.1}]}
{"reactant": "C#CN.C=COC", "reactions_kcal_mol": [{"product": "COC(C)C=C=N", "reaction_energy": -36.9, "barrier": 27.8, "error": 0.5, "type": "addition"}, {"product": "COCCC=C=N", "reaction_energy": -33.5, "barrier": 30.0, "error": 0.5, "type": "addition"}, {"product": "C#CNC(C)OC", "reaction_energy": -21.6, "barrier": 45.4, "error": 0.5, "type": "addition"}, {"product": "C=C=N.C=COC", "reaction_energy": -14.1, "barrier": 57.8, "error": 0.5, "type": "hydrogen shift, carried by another molecule"}, {"product": "C#CNCCOC", "reaction_energy": -14.9, "barrier": 68.7, "error": 0.5, "type": "addition"}]}
{"reactant": "C#C[Si](C)(C)C.C=COC", "reactions_kcal_mol": [{"product": "COC(C)CC=C=[Si](C)C", "reaction_energy": 10.5, "barrier": 81.5, "error": 0.7}, {"product": "C#C[Si](C)(C)CC(C)OC", "reaction_energy": -19.4, "barrier": 83.8, "error": 0.7, "type": "addition"}]}
{"reactant": "C#CCO.C=COC", "reactions_kcal_mol": [{"product": "COCCC=C=CO", "reaction_energy": -25.1, "barrier": 31.4, "error": 0.3, "type": "addition"}, {"product": "COC(C)C=C=CO", "reaction_energy": -27.1, "barrier": 36.1, "error": 0.3, "type": "addition"}, {"product": "C#CCOC(C)OC", "reaction_energy": -19.6, "barrier": 42.2, "error": 0.3, "type": "addition"}, {"product": "COC(C)C#CCO", "reaction_energy": -24.3, "barrier": 60.0, "error": 0.3, "type": "addition"}, {"product": "C#CCOCCOC", "reaction_energy": -10.8, "barrier": 62.3, "error": 0.3, "type": "addition"}]}
{"reactant": "C#CB(O)O.C=COC", "reactions_kcal_mol": [{"product": "C#CB(O)OC(C)OC", "reaction_energy": -17.8, "barrier": 41.2, "error": 0.6, "type": "addition"}, {"product": "C#CB(O)OCCOC", "reaction_energy": -9.1, "barrier": 67.5, "error": 0.6, "type": "addition"}, {"product": "CO/C=C/C=C/B(O)O", "reaction_energy": -35.2, "barrier": 76.3, "error": 0.7, "type": "addition"}]}
{"reactant": "C#CC(F)F.C=COC", "reactions_kcal_mol": [{"product": "COCCC=C=C(F)F", "reaction_energy": -17.2, "barrier": 30.6, "error": 0.6, "type": "addition"}, {"product": "COC(C)C=C=C(F)F", "reaction_energy": -19.3, "barrier": 39.1, "error": 0.6, "type": "addition"}, {"product": "C=C/C(=C\\OC)C(F)F", "reaction_energy": -45.2, "barrier": 61.8, "error": 0.6}, {"product": "COC(C=C=CF)CF", "reaction_energy": -14.9, "barrier": 69.1, "error": 0.7}, {"product": "C#CC(F)(F)C(C)OC", "reaction_energy": -25.6, "barrier": 76.4, "error": 0.7, "type": "addition"}]}